Lowest calculated barriers found (gas phase, no zero-point energy; reactants and products apart; closed-shell steps only; machine-learned potential)

O=NC(=O)/C=C1\CO1
1. O=C1C=C([O-])C[N+]1=O; ΔE -35.9 ± 2.1 kcal/mol, barrier 12.3 ± 2.1 kcal/mol  ([1,5] shift of a group)


BrCC1=CCO1.OP1CC=C1Cl
1. ClC1=CCP1OC1(CBr)CCO1; ΔE -28.9 ± 0.8 kcal/mol, barrier 27.2 ± 0.8 kcal/mol  (addition)
2. OP1C=C[C@@]1(Cl)[C@@H]1CO[C@H]1CBr; ΔE -30.5 ± 0.8 kcal/mol, barrier 29.5 ± 0.8 kcal/mol  (addition)
3. OP1CC[C@@]1(Cl)[C@@]1(CBr)C=CO1; ΔE -25.9 ± 0.8 kcal/mol, barrier 33.8 ± 0.9 kcal/mol  (addition)
4. OP1CC[C@@]1(Cl)[C@]1(CBr)C=CO1; ΔE -28.6 ± 0.8 kcal/mol, barrier 37.0 ± 0.9 kcal/mol  (addition)


C=C(C)C(C)(N)CS
1. C=S.CC(C)=C(C)N; ΔE 24.1 ± 0.6 kcal/mol, barrier 38.0 ± 0.6 kcal/mol
2. CC1(N)CSC1(C)C; ΔE -6.8 ± 0.6 kcal/mol, barrier 50.8 ± 2.1 kcal/mol
3. C=C(C)C(C)=N.CS; ΔE 13.8 ± 0.6 kcal/mol, barrier 96.5 ± 0.6 kcal/mol  (loss of methanethiol)
4. C/C(N)=C\S.C=CC; ΔE 19.9 ± 0.6 kcal/mol, barrier 99.2 ± 0.6 kcal/mol  (loss of propene)


C=NC=C=NS.CC(C)(Cl)CF
1. CC(C)(Cl)CN(C=C=NS)CF; ΔE -18.0 ± 0.8 kcal/mol, barrier 73.8 ± 0.8 kcal/mol


C[C@@H]1[C@@H](C(Cl)(Cl)OC#N)P1C
1. CC1C(=C(Cl)Cl)P1C.N=C=O; ΔE -4.8 ± 0.8 kcal/mol, barrier 33.0 ± 0.8 kcal/mol  (loss of isocyanic acid)
2. CC(C=C(Cl)Cl)P(C)OC#N; ΔE -19.2 ± 0.8 kcal/mol, barrier 37.8 ± 0.8 kcal/mol
3. C=CC(PC)C(Cl)(Cl)OC#N; ΔE 7.3 ± 0.8 kcal/mol, barrier 63.0 ± 0.8 kcal/mol
4. C=PC(C)CC(Cl)(Cl)OC#N; ΔE 8.3 ± 0.8 kcal/mol, barrier 68.7 ± 2.2 kcal/mol


CNC1C(C)=C(CO)CN1C
1. C/N=C/C(C)=C(/CO)CNC; ΔE 10.9 ± 0.8 kcal/mol, barrier 52.7 ± 0.8 kcal/mol
2. C=N.CC1=CN(C)CC1CO; ΔE 19.2 ± 0.8 kcal/mol, barrier 57.2 ± 0.8 kcal/mol
3. C=C1CN(C)C(NC)C1=C.O; ΔE 15.3 ± 0.8 kcal/mol, barrier 70.3 ± 0.8 kcal/mol  (loss of water)
4. CN[C@@H]1[C@@H](C)[C@@]2(CO2)CN1C; ΔE 12.7 ± 0.8 kcal/mol, barrier 77.5 ± 0.8 kcal/mol
5. C=O.CNC1C(C)=CCN1C; ΔE 20.7 ± 0.8 kcal/mol, barrier 82.0 ± 2.1 kcal/mol  (loss of formaldehyde)
6. C/C=C(\CO)CN(C)/C=N/C; ΔE 6.9 ± 0.8 kcal/mol, barrier 107.1 ± 0.8 kcal/mol